[R]CS with vinyl alcohol (addition): calculated barriers against R (gas phase, no zero-point energy; relative to separate molecules; closed-shell steps only; lowest routes found)

R = isopropyl: C=CO.CC(C)CS → CC(C)CSCCO

| R | barrier (kcal/mol) | reaction energy (kcal/mol) |
|---|---|---|
| bromo | 52.0 ± 0.5 | -21.8 ± 0.4 |
| cyano | 52.2 ± 0.5 | -21.2 ± 0.5 |
| ethyl | 52.9 ± 0.6 | -20.3 ± 0.5 |
| carboxymethyl | 53.3 ± 0.7 | -18.3 ± 0.6 |
| H | 53.6 ± 0.4 | -20.7 ± 0.3 |
| cyclopropyl | 53.6 ± 0.7 | -19.9 ± 0.6 |
| isopropyl | 57.3 ± 2.1 | -20.1 ± 0.6 |
| chloro | 59.2 ± 0.4 | -21.5 ± 0.4 |